Loss of ethanol: 5 computed examples (gas phase, electronic energies; products apart; closed-shell steps only; machine-learned potential, ±0.6 kcal/mol)

barrier, reaction energy in kcal/mol
C[SiH2]C(S)CCO | CCO.C[SiH2]C=S | 82.7 | +25.4
CCO[C@]1(C)OCC[C@H]1Br | C=C1OCCC1Br.CCO | 65.6 | +22.7
CNC(C)(F)CCO | C/N=C(/C)F.CCO | 104.3 | +18.0
CCCC(C)(F)OCC | C=C(F)CCC.CCO | 76.2 | +26.8
CCCC(C)(F)OCC | CC/C=C(/C)F.CCO | 77.1 | +25.0